Substituent effects on [R]CC(O)(O)B(O)O (loss of water), computed (gas phase, electronic energies; products apart; lowest routes found; ±3 kJ/mol)

R = propynyl: CC#CCC(O)(O)B(O)O → CC#CCC(=O)B(O)O.O

| R | barrier relative to R = H (kJ/mol) | reaction energy (kJ/mol) |
|---|---|---|
| hydroxymethyl | 6 | 47 |
| phenyl | 1 | 33 |
| methoxy | 14 | 55 |
| propynyl | 2 | 43 |
| methyl | 0 | 30 |
| H | 0 | 29 |
(R = H: 180 kJ/mol)